Lowest calculated barriers found (gas phase, electronic energies; relative to separate molecules; products apart, ions in contact; closed-shell steps only; from a machine-learned potential)

Reactions of CC(=O)OCC(=O)OC(C)=O.[SiH4]

| product | barrier (eV) | reaction energy (eV) |
|---|---|---|
| CC(=O)OC(=O)COC(C)O[SiH3] | 1.79 ± 0.04 | -1.00 ± 0.04 |
| CC(=O)OCC(=O)O[SiH3].CC=O | 1.93 ± 0.04 | -1.06 ± 0.04 |

---

Reactions of COC/[N+](C)=C\c1ccc(C(F)(F)F)cc1

| product | barrier (eV) | reaction energy (eV) |
|---|---|---|
| CN1C[O+](C)C1c1ccc(C(F)(F)F)cc1 | 1.71 ± 0.05 | 1.66 ± 0.05 |
| C=[N+]1CC1c1ccc(C(F)(F)F)cc1.CO | 3.41 ± 0.10 | 1.50 ± 0.05 |

---

Reactions of C=CC(=C)C.COCCF

| product | barrier (eV) | reaction energy (eV) |
|---|---|---|
| COC(CF)CC=C(C)C | 2.24 ± 0.09 | -1.03 ± 0.03 |
| C=C(C)CCCOCCF | 2.90 ± 0.09 | -0.97 ± 0.03 |
| C=CC(C)(CF)CCOC | 3.29 ± 0.03 | -0.80 ± 0.03 |
| C=C(C)CCC(F)COC | 3.76 ± 0.03 | -1.01 ± 0.03 |

---

Reactions of NC(=O)CF.NO

| product | barrier (eV) | reaction energy (eV) |
|---|---|---|
| NOC(N)(O)CF | 1.50 ± 0.02 | -0.03 ± 0.02 |
| N.NOC(=O)CF | 1.66 ± 0.02 | 0.14 ± 0.02 |
| F.NOCC(N)=O | 2.58 ± 0.02 | -0.16 ± 0.02 |

---

Reactions of C/N=C\C(=C=S)OP(C)OC

| product | barrier (eV) | reaction energy (eV) |
|---|---|---|
| C=N/C=C(\C=S)OP(C)OC | 0.84 ± 0.03 | -0.56 ± 0.03 |
| COP(C)OC1=CN(C)C1=S | 1.43 ± 0.04 | 0.09 ± 0.03 |
| C=N/C=C1/OP(C)OCC1S | 2.10 ± 0.03 | -1.26 ± 0.03 |

---

Reactions of CC(=O)OC(=O)CCC(=O)O.O

| product | barrier (eV) | reaction energy (eV) |
|---|---|---|
| CC(=O)OC(O)(O)CCC(=O)O | 1.56 ± 0.02 | -0.39 ± 0.02 |
| CC(O)(O)OC(=O)CCC(=O)O | 1.82 ± 0.02 | -0.43 ± 0.02 |
| CC(=O)OC(=O)O.CCC(=O)O | 3.49 ± 0.02 | -0.18 ± 0.02 |
| CCC(=O)OC(C)=O.O=C(O)O | 3.73 ± 0.02 | -0.06 ± 0.02 |

---

Reactions of C=C1C=C(C)C(O)(O)NOC1

| product | barrier (eV) | reaction energy (eV) |
|---|---|---|
| C=C(/C=C(/C)C(=O)O)CON | 1.89 ± 0.03 | -0.16 ± 0.03 |
| C=C(C=O)/C=C(/C)C(N)(O)O | 2.97 ± 0.09 | -1.50 ± 0.03 |
| C=C1CON[C@]2(O)O[C@]2(C)C1 | 3.01 ± 0.03 | 0.62 ± 0.03 |
| C=C(/C=C\C)CONC(=O)O | 3.20 ± 0.09 | -0.22 ± 0.03 |
| CC1=CC2(C)CON2C1(O)O | 3.30 ± 0.04 | -0.06 ± 0.03 |

---

Reactions of C=C(C)CF.C=P

| product | barrier (eV) | reaction energy (eV) |
|---|---|---|
| CPC/C(C)=C\F | 0.71 ± 0.02 | -1.36 ± 0.02 |
| C=PC(C)(C)CF | 1.46 ± 0.02 | -1.12 ± 0.02 |
| CC1(CF)CCP1 | 2.07 ± 0.03 | -1.33 ± 0.02 |
| C=C(C)CPCF | 2.68 ± 0.09 | -1.11 ± 0.02 |